C/C=C/CCl with 12 partners: lowest computed barriers found (gas phase, no zero-point energy; relative to separate molecules; closed-shell steps only; ±0.6 kcal/mol)

methylborane: CBC(C)CCCl, barrier -4 kcal/mol, ΔE -31 kcal/mol
phenol: CC[C@@H](CCl)[C@H]1C=CC=CC1=O, barrier 35 kcal/mol, ΔE -5 kcal/mol
formic acid: CC(CCCl)OC=O, barrier 33 kcal/mol, ΔE -17 kcal/mol
2-methoxybutadiene: COC1=CC[C@@H](CCl)[C@H](C)C1, barrier 25 kcal/mol, ΔE -40 kcal/mol
methyl vinyl ether: CO[C@@H](C)[C@H](C)/C=C/Cl, barrier 39 kcal/mol, ΔE -21 kcal/mol
water: CC(O)CCCl, barrier 58 kcal/mol, ΔE -14 kcal/mol
acetic acid: CC(=O)OC(C)CCCl, barrier 33 kcal/mol, ΔE -17 kcal/mol
hydrogen bromide: CC(Br)CCCl, barrier 32 kcal/mol, ΔE -23 kcal/mol
silane: CCC([SiH3])CCl, barrier 55 kcal/mol, ΔE -28 kcal/mol
cyclopentadiene: C[C@@H]1[C@@H](CCl)[C@@H]2C=C[C@H]1C2, barrier 20 kcal/mol, ΔE -28 kcal/mol
furan: C=C[C@@H](CCl)[C@H]1CC=CO1, barrier 43 kcal/mol, ΔE -6 kcal/mol
dimethylborane: CCC(CCl)B(C)C, barrier 1 kcal/mol, ΔE -31 kcal/mol